Calculated barriers (gas phase, no zero-point energy; relative to separate molecules; closed-shell steps only)

{
 "reactant": "N#CC1=C[C@H]2C[C@@H]1C2",
 "reactions_kcal_mol": [
  {
   "product": "N#C[C@@]12C=CC[C@@H]1C2",
   "barrier": 37,
   "error": 2,
   "type": "[1,3] shift of a group"
  }
 ]
}
{
 "reactant": "CC1=C(C(=O)/C=C/O)N1C",
 "reactions_kcal_mol": [
  {
   "product": "C=C1/C(=C(O)/C=C/O)N1C",
   "barrier": 40,
   "error": 1,
   "type": "[1,5] hydrogen shift"
  },
  {
   "product": "C=[N+]1/C(=C([O-])/C=C/O)C1C",
   "barrier": 56,
   "error": 1,
   "type": "[1,3] hydrogen shift"
  }
 ]
}
{
 "reactant": "CC[SiH2]CCl.OC(O)C1=CC1",
 "reactions_kcal_mol": [
  {
   "product": "CC[SiH](CCl)C1(C(O)O)CC1",
   "barrier": 38,
   "error": 1,
   "type": "addition"
  },
  {
   "product": "C/C=C(\\C(O)O)C(Cl)[SiH2]CC",
   "barrier": 70,
   "error": 1
  }
 ]
}
{
 "reactant": "COC(=N)C(C)=C(C)C",
 "reactions_kcal_mol": [
  {
   "product": "COC1=C(C)C(C)(C)N1",
   "barrier": 52,
   "error": 1,
   "type": "ring closure (ring of 4)"
  },
  {
   "product": "CC(C)=C(C)C#N.CO",
   "barrier": 62,
   "error": 1,
   "type": "loss of methanol"
  },
  {
   "product": "C=O.CC(=C=N)C(C)C",
   "barrier": 63,
   "error": 1,
   "type": "loss of formaldehyde"
  },
  {
   "product": "C=C(C)C(C)=C=N.CO",
   "barrier": 69,
   "error": 1,
   "type": "loss of methanol"
  },
  {
   "product": "COC(=N)[C@@]1(C)C[C@@H]1C",
   "barrier": 73,
   "error": 2
  }
 ]
}
{
 "reactant": "C=CNC1=NC1.CC(=S)N(C)F",
 "reactions_kcal_mol": [
  {
   "product": "CN(F)C(C)(S)C/C=N\\C1=NC1",
   "barrier": 42,
   "error": 1,
   "type": "addition"
  },
  {
   "product": "CC(SC/C=N\\C1=NC1)N(C)F",
   "barrier": 44,
   "error": 1,
   "type": "addition"
  },
  {
   "product": "C=CN(C(C)=S)C1=NC1.CNF",
   "barrier": 53,
   "error": 1
  }
 ]
}
{
 "reactant": "C[C@@]1(N)CCC=C[C@@H]1ON",
 "reactions_kcal_mol": [
  {
   "product": "CC1(N)C=CCCC1.N=O",
   "barrier": 49,
   "error": 1
  },
  {
   "product": "C=C(C)N.C=C/C=C\\ON",
   "barrier": 71,
   "error": 2,
   "type": "retro-[4+2] cycloaddition"
  },
  {
   "product": "C=C1CCC=CC1ON.N",
   "barrier": 72,
   "error": 1,
   "type": "loss of ammonia"
  }
 ]
}